[1,4] hydrogen shift: 12 computed examples (electronic energies, gas phase; closed-shell steps only; from a machine-learned potential)

(barrier, reaction energy; kcal/mol)
CC([O-])(O)CCC#N>>CC(O)(O)C[CH-]C#N  13 ± 1  +9 ± 1
C=CCC(C)([O-])O>>C=[C-]CC(C)(O)O  27 ± 1  +24 ± 1
N=C(N)/C(O)=C\F>>NC(=[NH2+])/C([O-])=C\F  14 ± 1  +13 ± 1
C=C=C(C)OCCNC>>C=C[C-](C)/[O+]=C/CNC  45 ± 1  +26 ± 2
CS/C(F)=C/O>>C=[S+][C-](F)CO  84 ± 2  +42 ± 1
C/C([SiH3])=C(\N)C(S)Cl>>C[C@H]([SiH3])C(=[NH2+])[C@@H]([S-])Cl  27 ± 1  +18 ± 1
C/C(C=S)=N/S>>CC(C[S-])=[N+]=S  34 ± 2  +26 ± 2
CC([O-])(O)CO>>CC(O)(O)C[O-]  6 ± 1  +3 ± 1
C=C=C(O)C(=O)SC>>C=C=C([O-])C(=O)[SH+]C  52 ± 1  +51 ± 1
CC(=O)NCC(C)([O-])O>>C/C([O-])=N/CC(C)(O)O  5 ± 1  -7 ± 1
CC([O-])(O)CC=O>>CC(O)(O)C[C-]=O  27 ± 1  +23 ± 1
C=C/C(N)=C(\N)C/C(C)=N/N>>C=C/C(N)=C(\[NH-])CC(C)N=[NH2+]  67 ± 2  +41 ± 2